Computed reactant, transition state and product (electronic energies, gas phase; ±0.7 kcal/mol)

C#CCCC(=O)OC(C)CN → C#CCCC(=O)O.C=CCN

Start (Å)
C 0.41 0.52 2.47
C 0.44 -0.47 1.33
O 0.42 -1.67 1.46
O 0.52 0.16 0.15
C 0.52 -0.69 -1.02
C 1.92 -1.21 -1.29
C -0.02 0.18 -2.14
C -0.60 1.65 2.25
C -1.95 1.14 2.06
C -3.05 0.66 1.89
N -0.23 -0.63 -3.33
H 0.18 -0.05 3.37
H 1.41 0.94 2.58
H -0.16 -1.52 -0.83
H 2.24 -1.86 -0.48
H 1.92 -1.76 -2.22
H 2.61 -0.37 -1.37
H -0.92 0.68 -1.78
H 0.71 0.96 -2.37
H -0.58 2.31 3.12
H -0.31 2.24 1.39
H -4.02 0.26 1.75
H -1.05 -1.21 -3.22
H -0.39 -0.05 -4.14

Saddle point (Å), 53.8 kcal/mol above the start
C 0.37 0.47 2.51
C 0.60 -0.30 1.22
O 1.53 -1.16 1.23
O -0.13 -0.05 0.23
C 0.37 -0.99 -1.51
C 1.59 -1.65 -1.33
C 0.24 0.29 -2.28
C -0.69 1.56 2.40
C -2.05 1.05 2.31
C -3.18 0.63 2.26
N 0.06 -0.09 -3.68
H 0.11 -0.25 3.28
H 1.33 0.90 2.79
H -0.54 -1.56 -1.41
H 1.65 -1.47 -0.04
H 1.57 -2.73 -1.36
H 2.47 -1.19 -1.76
H -0.56 0.89 -1.87
H 1.17 0.85 -2.19
H -0.62 2.21 3.27
H -0.48 2.18 1.52
H -4.18 0.27 2.21
H -0.92 -0.29 -3.87
H 0.32 0.66 -4.29

Product (Å), 15.2 kcal/mol from the start
C 0.11 0.88 2.65
C 0.20 0.34 1.25
O 0.91 -0.79 1.20
O -0.28 0.87 0.28
C 0.84 -1.53 -2.12
C 1.92 -2.10 -1.59
C 0.82 -0.20 -2.80
C -1.05 1.86 2.82
C -2.35 1.18 2.81
C -3.40 0.60 2.80
N 0.23 -0.33 -4.14
H 0.04 0.05 3.35
H 1.06 1.39 2.85
H -0.11 -2.05 -2.07
H 0.98 -1.05 0.26
H 1.87 -3.06 -1.11
H 2.89 -1.61 -1.64
H 0.29 0.51 -2.16
H 1.85 0.16 -2.91
H -0.94 2.39 3.77
H -1.02 2.60 2.02
H -4.33 0.09 2.79
H -0.74 -0.58 -4.06
H 0.25 0.57 -4.61

Changing bonds at start, saddle and product (Å; atoms numbered as listed): O4-C5 1.45, 2.04, 3.57; C6-H15 1.09, 1.31, 2.33; O3-H15 2.67, 1.31, 0.97


C=C(C)CN1CCNC1 → C1=NCNC1.C=C(C)C

Start (Å)
C 1.83 0.90 -1.81
C 1.37 1.03 -0.56
C 1.34 2.34 0.16
C 0.87 -0.17 0.20
N -0.47 0.05 0.74
C -1.48 0.00 -0.32
C -1.86 -1.50 -0.47
N -1.30 -2.17 0.72
C -0.89 -1.06 1.59
H 2.23 1.75 -2.35
H 1.84 -0.06 -2.31
H 1.82 3.12 -0.43
H 0.31 2.63 0.38
H 1.85 2.26 1.12
H 0.94 -1.05 -0.44
H 1.53 -0.33 1.06
H -1.10 0.44 -1.24
H -2.35 0.57 -0.00
H -1.45 -1.94 -1.38
H -2.94 -1.62 -0.51
H -0.48 -2.69 0.45
H -0.10 -1.36 2.27
H -1.76 -0.73 2.17

Saddle point (Å), 52.4 kcal/mol above the start
C 1.06 0.55 -1.45
C 1.45 0.99 -0.17
C 1.45 2.45 0.14
C 1.27 0.07 0.84
N -0.77 -0.04 0.94
C -1.30 0.08 -0.32
C -1.84 -1.28 -0.80
N -1.14 -2.24 0.06
C -0.94 -1.47 1.29
H 1.07 1.25 -2.28
H 1.26 -0.48 -1.73
H 1.78 3.05 -0.70
H 0.43 2.77 0.40
H 2.08 2.67 1.00
H 1.40 -0.98 0.62
H 1.43 0.35 1.87
H -0.28 0.37 -1.13
H -1.88 0.98 -0.51
H -1.65 -1.48 -1.85
H -2.91 -1.35 -0.62
H -0.23 -2.43 -0.34
H -0.12 -1.85 1.88
H -1.85 -1.53 1.89

Product (Å), 2.6 kcal/mol from the start
C 1.20 0.37 -1.73
C 1.71 0.21 -0.33
C 1.72 1.45 0.51
C 2.13 -0.98 0.13
N -1.77 0.96 0.83
C -2.30 0.58 -0.26
C -2.30 -0.91 -0.47
N -1.38 -1.38 0.57
C -1.34 -0.27 1.53
H 1.79 1.11 -2.27
H 1.23 -0.56 -2.29
H 2.33 2.22 0.03
H 0.71 1.85 0.61
H 2.12 1.25 1.50
H 2.12 -1.86 -0.49
H 2.50 -1.08 1.14
H 0.17 0.74 -1.72
H -2.74 1.30 -0.95
H -1.97 -1.22 -1.46
H -3.31 -1.31 -0.31
H -0.46 -1.45 0.17
H -0.35 -0.15 1.95
H -2.05 -0.43 2.34

Changing bonds at start, saddle and product (Å; atoms numbered as listed): C4-N5 1.46, 2.04, 4.40; C6-H17 1.09, 1.34, 2.87; C1-H17 3.02, 1.39, 1.09